Lowest calculated barriers found (electronic energies, gas phase; reactants and products apart; closed-shell steps only; machine-learned potential)

reaction, reaction energy, barrier (kcal/mol)
C=C/C=C/OC.CC(=O)NB(O)O -> C=CCC(OC)OC(=C)NB(O)O | 13 ± 1 | 48 ± 1
C=C/C=C/OC.CC(=O)NB(O)O -> C/C=C\C(CC(=O)NB(O)O)OC | -16 ± 1 | 52 ± 1
C=C/C=C/OC.CC(=O)NB(O)O -> C=C(NB(O)O)OCC/C=C/OC | 18 ± 1 | 55 ± 1
C=C/C=C/OC.CC(=O)NB(O)O -> C=CC(COC)N(B(O)O)C(C)=O | -4 ± 1 | 80 ± 1
CC(N)=O.c1cc[nH]c1 -> CC(N)(O)n1cccc1 | 3 ± 1 | 45 ± 1
CC(N)=O.c1cc[nH]c1 -> C[C@](N)(O)[C@H]1C=CN=C1 | 19 ± 1 | 46 ± 1
CC(N)=O.c1cc[nH]c1 -> CC(=N)OC1CC=CN1 | 16 ± 1 | 46 ± 1
CC(N)=O.c1cc[nH]c1 -> C=C(N)OC1CC=CN1 | 28 ± 1 | 54 ± 1
C=CO.COC(=O)CC(N)=O -> COC(O)(CC=O)CC(N)=O | -7 ± 1 | 24 ± 1
C=CO.COC(=O)CC(N)=O -> C=COC(=O)CC(=O)OC.N | 5 ± 1 | 36 ± 1
C=CO.COC(=O)CC(N)=O -> COC(=O)CC(=O)CC(N)O | -9 ± 1 | 53 ± 1
C=CO.COC(=O)CC(N)=O -> COC(=O)CC(=N)OCCO | 2 ± 1 | 56 ± 1
C=CO.COC(=O)CC(N)=O -> COC(=O)CC(=O)NC(C)O | -20 ± 1 | 56 ± 1
C=CO.COC(=O)CC(N)=O -> COC(CC(N)=O)OCC=O | 8 ± 1 | 71 ± 1
CC(=O)NCC#N.NN -> CC(=O)NN.N#CCN | -4 ± 1 | 40 ± 1
CC(=O)NCC#N.NN -> CC(O)(NN)NCC#N | -1 ± 1 | 40 ± 1
CC(=O)NCC#N.NN -> CC(=O)NCC(=N)NN | -21 ± 1 | 46 ± 1
ClC1=C2CSC2CON1 -> C=O.N=C(Cl)C1=CSC1 | -15 ± 1 | 22 ± 1
ClC1=C2CSC2CON1 -> C=C1C(Cl)=[NH+]OCC1[S-] | 30 ± 2 | 50 ± 2
ClC1=C2CSC2CON1 -> C=C=C(Cl)NOCC=S | 36 ± 1 | 53 ± 1
C=CO.NCCC(N)=O -> NCCC(N)(O)CC=O | -4 ± 1 | 28 ± 1
C=CO.NCCC(N)=O -> CC(O)OC(=N)CCN | -10 ± 1 | 37 ± 1
C=CO.NCCC(N)=O -> N[C@]1(O)CCN[C@H](O)C1 | -15 ± 1 | 42 ± 1
C=CO.NCCC(N)=O -> CC(O)NC(=O)CCN | -24 ± 1 | 54 ± 1